Calculated reactions (gas phase, no zero-point energy; relative to separate molecules; closed-shell steps only; machine-learned potential)

**C=C(/C=C/C)C1CC1**
→ C=C/C=C(C)/C=C/C: activation energy 61 ± 2 kcal/mol
→ C=CCC(=C)/C=C/C: activation energy 65 ± 2 kcal/mol
→ C=C/C=C(\C)C1CC1: activation energy 75 ± 1 kcal/mol


**C=CN(N)C(=O)C(C)O**
→ C=CN(N)[C@@]1(O)O[C@@H]1C: activation energy 55 ± 1 kcal/mol
→ C=[C-]N([NH3+])C(=O)C(C)O: activation energy 71 ± 1 kcal/mol
→ C[C@@H](O)[C@]1(N)N=CCO1: activation energy 73 ± 1 kcal/mol
→ C=CN1N[C@@]1(O)[C@H](C)O: activation energy 73 ± 1 kcal/mol
→ C=CC(=O)N(N)C=C.O: activation energy 75 ± 1 kcal/mol
→ C[C@@H]1C[C@H](O)C(=O)N1N: activation energy 98 ± 1 kcal/mol
→ NN1CCCC(O)C1=O: activation energy 113 ± 1 kcal/mol


**O=C1CCC(S)(Cl)C1=O**
→ O=C1CCC(=S)C1(O)Cl: activation energy 26 ± 1 kcal/mol
→ Cl.O=C1CCC(=S)C1=O: activation energy 43 ± 1 kcal/mol
→ Cl.O=C1CC=C(S)C1=O: activation energy 43 ± 1 kcal/mol
→ O=C=C(O)CCC(=S)Cl: activation energy 56 ± 1 kcal/mol
→ CCC1(Cl)SC(=O)C1=O: activation energy 69 ± 1 kcal/mol
→ O=CC(=O)C/C=C(/S)Cl: activation energy 74 ± 1 kcal/mol


**CC1(C)[SiH2]CCC1CBr**
→ Br.C=C1CC[SiH2]C1(C)C: activation energy 55 ± 1 kcal/mol
→ CC1(C)CC(Br)CC[SiH2]1: activation energy 62 ± 1 kcal/mol
→ C=C(C)C(CBr)CC[SiH3]: activation energy 81 ± 1 kcal/mol
→ C=C(C)[SiH2]CCCCBr: activation energy 101 ± 1 kcal/mol


**C/C=C(/C)BP.CC(O)C(=N)S**
→ C[C@H](BP)[C@@H](C)NC(=S)[C@@H](C)O: activation energy 25 ± 1 kcal/mol


**N#C[C@@]12CC[C@@H]1C2**
→ C=CCC(=C)C#N: activation energy 61 ± 2 kcal/mol
→ C=C1CCC1C#N: activation energy 63 ± 1 kcal/mol
→ N=C=C1CC=CC1: activation energy 72 ± 1 kcal/mol
→ CC1(C#N)C=CC1: activation energy 81 ± 1 kcal/mol


**O[C@@H]1CO[C@H]1CCl**
→ O[C@@H]1COC[C@H]1Cl: activation energy 55 ± 1 kcal/mol
→ C=CO.O=CCCl: activation energy 66 ± 1 kcal/mol
→ C=C1OCC1O.Cl: activation energy 67 ± 1 kcal/mol
→ OCC(O)/C=C\Cl: activation energy 67 ± 1 kcal/mol
→ ClCC1=CCO1.O: activation energy 80 ± 1 kcal/mol
→ ClCC1C=CO1.O: activation energy 82 ± 1 kcal/mol
→ COC(C=O)CCl: activation energy 85 ± 1 kcal/mol


**C=C(C)S/C(F)=C/N**
→ C=C=C.NCC(F)=S: activation energy 62 ± 1 kcal/mol


**FC1CCNN1.O=C=C=C=CS**
→ O=C(C=C=CS)N1NCCC1F: activation energy 31 ± 1 kcal/mol
→ O=C(C#CCS)[C@@H]1CNN[C@@H]1F: activation energy 63 ± 2 kcal/mol


**C=C(C)OC[SiH3]**
→ C=[SiH2].CC(C)=O: activation energy 56 ± 1 kcal/mol
→ C=C(C)O[SiH2]C: activation energy 63 ± 1 kcal/mol
→ C=C1C[SiH2]CO1.[H][H]: activation energy 81 ± 1 kcal/mol
→ C#CC.OC[SiH3]: activation energy 82 ± 1 kcal/mol


**C[C@@H]1O[C@H]2CO[C@@H]1C2**
→ C=C[C@H]1C[C@@H](O)CO1: activation energy 64 ± 1 kcal/mol
→ CC1=CCC(CO)O1: activation energy 74 ± 1 kcal/mol
→ C[C@H](O)[C@H]1CC=CO1: activation energy 74 ± 1 kcal/mol
→ C[C@H]1C=C[C@H](CO)O1: activation energy 82 ± 1 kcal/mol


**CC1=CC(=O)C(=O)C1**
→ C=C(C)C=C=O.[C-]#[O+]: activation energy 45 ± 1 kcal/mol
→ C/C(C=C=O)=C/C=O: activation energy 73 ± 2 kcal/mol
→ CC1=CC(=O)C(O)=C1: activation energy 78 ± 1 kcal/mol
→ CC1=C=C(O)C(=O)C1: activation energy 81 ± 1 kcal/mol
→ C=C1C=C(O)C(=O)C1: activation energy 96 ± 1 kcal/mol